Calculated reaction energies (gas phase, no zero-point energy; from a machine-learned potential, ±0.6 kcal/mol)

CC(=N/O)/N=N/[N:1]([NH2:2])[OH:3] → C/C(=N/O)[N-]/N=[N:1]\[NH2+:2][OH:3] ([1,2] shift of a group): broken N1–O3; formed N2–O3; energy change 12.6 kcal/mol